Lowest calculated barriers found (gas phase, no zero-point energy; closed-shell steps only; machine-learned potential)

reaction, reaction energy, barrier (kcal/mol)
O/N=C1/CCN1C=S>>O=NC1=[N+](C[S-])CC1,59.0 ± 2.1,61.7 ± 2.1
CC(=O)OCC(=O)/C=C/O>>CC(=O)OCC(=O)CC=O,-3.0 ± 0.4,58.2 ± 0.4
CC(=O)OCC(=O)/C=C/O>>C=C1OCC(=O)CC(O)O1,18.4 ± 0.4,62.8 ± 0.4